Easiest reactions found, calculated (gas phase, no zero-point energy; reactants and products apart; from a machine-learned potential)

{"reactant": "CO[C@H](C)[C@@]1(CN)C[SiH2]1", "reactions_kcal_mol": [{"product": "CO/C(C)=C(\\CN)C[SiH3]", "barrier": 50.6, "reaction_energy": -11.2, "error": 0.7}]}
{"reactant": "ClC#C[C@H]1C[C@H]1Br", "reactions_kcal_mol": [{"product": "ClC#C/C=C\\CBr", "barrier": 44.6, "reaction_energy": -11.9, "error": 2.1}, {"product": "ClC1=C=CCC1Br", "barrier": 61.0, "reaction_energy": 14.1, "error": 2.1, "type": "[1,3] shift of a group"}, {"product": "ClC1=C=CC(Br)C1", "barrier": 63.1, "reaction_energy": 12.6, "error": 2.1, "type": "[1,3] shift of a group"}, {"product": "C=C(C#CCl)CBr", "barrier": 73.6, "reaction_energy": -10.7, "error": 2.1}, {"product": "Br.ClC#CC1C=C1", "barrier": 79.5, "reaction_energy": 42.9, "error": 0.5, "type": "loss of hydrogen bromide"}, {"product": "Cl/C(Br)=C1\\[C@@H]2C[C@H]12", "barrier": 81.7, "reaction_energy": 6.9, "error": 2.1}, {"product": "ClC=C=C/C=C\\Br", "barrier": 87.4, "reaction_energy": -16.1, "error": 2.2}]}
{"reactant": "C1=C[SiH2]1.CNNC=N", "reactions_kcal_mol": [{"product": "CN/N=C\\NC1C[SiH2]1", "barrier": 38.0, "reaction_energy": -24.1, "error": 0.6, "type": "addition"}, {"product": "CN(NC=N)C1C[SiH2]1", "barrier": 42.9, "reaction_energy": -22.5, "error": 0.6, "type": "addition"}, {"product": "CNN(C=N)C1C[SiH2]1", "barrier": 47.2, "reaction_energy": -22.1, "error": 0.6, "type": "addition"}, {"product": "CNNC/[NH+]=C\\C=[SiH-]", "barrier": 47.8, "reaction_energy": -9.1, "error": 0.6}]}
{"reactant": "CC(=C=N)SS", "reactions_kcal_mol": [{"product": "CC(=C=[NH2+])S[S-]", "barrier": 22.8, "reaction_energy": 20.4, "error": 0.4, "type": "[1,5] hydrogen shift"}, {"product": "CC(=S)C#N.S", "barrier": 34.1, "reaction_energy": 1.0, "error": 0.4, "type": "loss of hydrogen sulfide"}, {"product": "CC1(SS)C=N1", "barrier": 64.4, "reaction_energy": 16.5, "error": 0.4}]}
{"reactant": "C=C(O)C1PS1.N#CC1NCS1", "reactions_kcal_mol": [{"product": "N=C(CC(=O)[C@H]1PS1)[C@@H]1NCS1", "barrier": 21.0, "reaction_energy": -22.3, "error": 0.8, "type": "addition"}, {"product": "N=C(C/C(O)=C1\\PS1)C1NCS1", "barrier": 33.3, "reaction_energy": -6.9, "error": 0.9, "type": "addition"}, {"product": "O=C(C/N=C/[C@H]1NCS1)[C@@H]1PS1", "barrier": 41.3, "reaction_energy": -13.5, "error": 0.8, "type": "addition"}, {"product": "C[C@](O)([C@H]1PS1)N1CS[C@H]1C#N", "barrier": 47.6, "reaction_energy": -23.7, "error": 0.8, "type": "addition"}, {"product": "C=C(OC(=N)[C@H]1NCS1)[C@H]1PS1", "barrier": 49.1, "reaction_energy": -9.3, "error": 0.9, "type": "addition"}, {"product": "O[C@H](CN=C=C1NCS1)[C@H]1PS1", "barrier": 50.6, "reaction_energy": 12.1, "error": 0.9, "type": "addition"}]}
{"reactant": "CO[C@]1(F)O[C@H](C)[C@@H]1C", "reactions_kcal_mol": [{"product": "COC1=C(C)C(C)O1.F", "barrier": 48.5, "reaction_energy": 31.7, "error": 0.6, "type": "loss of hydrogen fluoride"}, {"product": "C/C=C\\C.COC(=O)F", "barrier": 54.6, "reaction_energy": -1.4, "error": 0.6, "type": "retro-[2+2] cycloaddition"}, {"product": "C/C=C(/F)OC.CC=O", "barrier": 57.4, "reaction_energy": 24.9, "error": 0.7, "type": "retro-[2+2] cycloaddition"}, {"product": "CO[C@H](C)[C@H](C)C(=O)F", "barrier": 71.2, "reaction_energy": -14.8, "error": 0.6}]}